Easiest reactions found, calculated (gas phase, electronic energies; products apart; closed-shell steps only; from a machine-learned potential, ±0.8 kcal/mol)

Start: C=C(/C=C/C)N(C)C(C)OC

| product | barrier (kcal/mol) | reaction energy (kcal/mol) | kind |
|---|---|---|---|
| C=[N+]([C-](C)/C=C/C)C(C)OC | 55.1 | 28.8 | [1,4] hydrogen shift |
| C/C=C/C(C)=N/C.C=COC | 55.7 | 16.6 |  |
| C/C=C/C(C)=N\C.C=COC | 60.6 | 16.7 |  |